Computed activation energies (electronic energies, gas phase; closed-shell steps only; from a machine-learned potential)

C[C@@](F)([C@@](C)(N)CN)[CH:1]([OH:2])[OH:3]>>C[C@@](F)([C@@](C)(N)CN)[CH:1]=[O:2].[OH2:3]
broken C1–O3, O2–H4; formed O3–H4
Ea = 57.9 ± 0.8 kcal/mol

C[C@@](F)(C(O)O)[C@:2](CN)([CH3:1])[NH2:3]>>CC(F)(C(O)O)[C:2](CN)=[CH2:1].[NH3:3]
broken C1–H4, C2–N3; formed N3–H4
Ea = 71.6 ± 0.8 kcal/mol

C[C@@](F)(C(O)O)[C@](C)([NH2:1])[CH2:2]N>>C[C@@](F)(C(O)O)[C@](C)([NH3+:1])[CH-:2]N
broken C2–H3; formed N1–H3
Ea = 81.1 ± 0.8 kcal/mol

C[C@@](F)(C(O)O)[C@:2](CN)([CH3:1])[NH2:3]>>CC(F)(C(O)O)[C:2](CN)=[NH:3].[CH4:1]
broken C1–C2, N3–H4; formed C1–H4
Ea = 91.3 ± 2.1 kcal/mol

C[C@@:1](CN)([NH2:2])[C@@:3](C)(F)C(O)O>>C[C:1](CN)=[NH:2].C[CH:3](F)C(O)O
broken C1–C3, N2–H4; formed C3–H4
Ea = 106.5 ± 0.8 kcal/mol

C[C@@](F)(C(O)O)[C@:1](C)(N)[CH2:2][NH2:3]>>C[C@@](F)(C(O)O)[C@H:1](C)N.[CH2:2]=[NH:3]
broken C1–C2, N3–H4; formed C1–H4
Ea = 108.4 ± 0.8 kcal/mol